Loss of acetic acid, calculated (gas phase, no zero-point energy; products apart; closed-shell steps only)

reaction energy in kcal/mol
COCC(C)(N)C(C)(O)O | CC(=O)O.COCC(C)N | 3 ± 1
C=C(O)OC(O)(N=O)C(=O)F | CC(=O)O.O=NC(=O)C(=O)F | -12 ± 2
C=C(O)O[C@H]1C[C@@H]1C | CC(=O)O.CC1C=C1 | 15 ± 1
C=C(O)O[C@H]1C[C@@H]1C | CC(=O)O.CC1=CC1 | 12 ± 1
CNC[C@](C)(OC)O[C@@H](C)O | CC(=O)O.CNCC(C)OC | -5 ± 1
C=C(BC)C(F)C(C)(O)O | CB/C(C)=C\F.CC(=O)O | -3 ± 1